[R]CCC#N (loss of hydrogen cyanide): calculated barriers for 12 substituents R (electronic energies, gas phase; products apart; closed-shell steps only; lowest routes found; machine-learned potential, ±0.02 eV)

R = chloromethyl: N#CCCCCl → C#N.C=CCCl

barrier relative to R = H, reaction energy (eV)
- isopropenyl  -0.49  +1.18
- H  0.00  +1.45
- tert-butyl  +0.06  +1.34
- dimethylphosphino  +0.07  +1.34
- isopropyl  +0.09  +1.37
- ethyl  +0.11  +1.37
- 2-thienyl  +0.17  +1.20
- chloromethyl  +0.29  +1.40
- fluoromethyl  +0.31  +1.41
- phenoxy  +0.44  +1.26
- trifluoromethoxy  +0.49  +1.28
- fluoro  +0.52  +1.28
(R = H: 4.29 eV)